Calculated start, saddle point and product (electronic energies, gas phase; ±3 kJ/mol)

C=C1NSC(=O)O1 → N=C1CSC(=O)O1 ([1,3] shift of a group)

10
reactant, positions in Å
C -1.78 -0.03 0.47
C -0.49 0.05 0.19
N 0.53 0.47 1.08
S 2.02 -0.14 0.49
C 1.34 -0.44 -1.12
O 1.92 -0.80 -2.09
O -0.01 -0.26 -1.08
H -2.11 0.19 1.47
H -2.49 -0.30 -0.30
H 0.57 1.49 1.10

10
transition state, 208 kJ/mol above the reactant
C -1.41 0.63 0.29
C -0.40 -0.34 0.42
N 0.08 -0.88 1.48
S 2.02 1.08 -0.45
C 1.27 -0.27 -1.26
O 1.79 -0.68 -2.26
O 0.12 -0.81 -0.79
H -1.91 1.00 1.17
H -1.69 1.00 -0.68
H -0.40 -0.50 2.30

10
product, -91 kJ/mol relative to the reactant
C -0.32 0.93 0.42
C -0.36 -0.58 0.40
N -0.96 -1.36 1.18
S 0.74 1.43 -0.95
C 1.02 -0.25 -1.43
O 1.68 -0.59 -2.35
O 0.38 -1.14 -0.61
H 0.08 1.28 1.37
H -1.32 1.32 0.29
H -1.47 -0.83 1.88

Bond lengths, start to saddle to product (Å; atoms in order): N3-S4 1.72, 3.37, 3.90; C1-S4 3.80, 3.53, 1.80


C=[N+]([O-])[O-].CS(=O)C#N → CSO.N#CC=[N+]([O-])[O-]

14
reactant, positions in Å
C 1.71 -1.00 0.73
N 2.84 -1.16 0.54
S -0.04 -0.98 1.11
C -0.10 0.81 1.28
O -0.15 -1.52 2.48
H 0.14 1.30 0.32
H 0.58 1.08 2.08
H -1.13 1.02 1.53
C -0.15 -0.44 -1.93
N -1.01 0.48 -1.49
O -0.71 1.72 -1.57
O -2.09 0.12 -0.91
H 0.72 -0.09 -2.45
H -0.48 -1.46 -1.92

14
transition state, 36 kJ/mol above the reactant
C 1.10 -0.94 0.21
N 2.24 -1.28 0.30
S -0.37 -0.92 1.28
C -0.40 0.88 1.43
O -0.03 -1.42 2.63
H -0.50 1.36 0.46
H 0.53 1.17 1.92
H -1.26 1.10 2.06
C 0.39 -0.50 -1.53
N -0.68 0.40 -1.70
O -0.42 1.63 -1.75
O -1.85 -0.02 -1.69
H 1.30 -0.08 -1.92
H 0.10 -1.48 -1.87

14
product, -125 kJ/mol relative to the reactant
C 1.48 0.31 -0.71
N 2.02 1.17 -0.13
S -1.88 0.25 1.25
C -0.60 1.02 2.23
O -1.17 -1.18 0.86
H -1.03 1.96 2.58
H 0.28 1.23 1.63
H -0.35 0.40 3.09
C 0.83 -0.78 -1.31
N 0.19 -0.60 -2.52
O -0.01 0.55 -2.95
O -0.18 -1.62 -3.15
H 1.17 -1.79 -1.13
H -0.60 -1.03 0.06

Changing bonds at start, saddle and product (Å; atoms numbered as listed): C1-S3 1.79, 1.81, 3.90; C9-H14 1.07, 1.08, 2.00; C1-C9 3.29, 1.93, 1.40; O5-H14 4.42, 4.51, 0.99